Calculated reaction energies (electronic energies, gas phase; products apart; closed-shell steps only; ±0.6 kcal/mol)

reaction, reaction energy (kcal/mol)
C/C(=C/S)OC(=N)N -> CC(=O)CS.N#CN | 8.3
C/C(=C/S)OC(=N)N -> C/C(=C/S)NC(N)=O | -22.2
C/C(=C/S)OC(=N)N -> Cc1csc(=N)o1.N | 2.4
C/C(=C/S)OC(=N)N -> C/C(O)=C/S.N#CN | 13.2
C/C(=C/S)OC(=N)N -> C/C(O)=C/S.N=C=N | 16.7
C/C(=C/S)OC(=N)N -> CC(=O)C=S.N=CN | 16.9
C[C@H]1[C@@H](N)NCN1C -> C=N[C@H](N)[C@H](C)NC | 11.3
C[C@H]1[C@@H](N)NCN1C -> CC(C=N)N(C)CN | 10.9